Lowest calculated barriers found (electronic energies, gas phase; reactants and products apart; closed-shell steps only; from a machine-learned potential)

{"reactant": "COC(=N)C(C)NN", "reactions_kj_mol": [{"product": "COC(=N)C(C)=N.N", "barrier": 252, "reaction_energy": -52, "error": 2, "type": "loss of ammonia"}, {"product": "CC(C#N)NN.CO", "barrier": 267, "reaction_energy": 57, "error": 2, "type": "loss of methanol"}, {"product": "CC1C(=N)N1N.CO", "barrier": 358, "reaction_energy": 196, "error": 2, "type": "loss of methanol"}, {"product": "CCNN.COC#N", "barrier": 460, "reaction_energy": 126, "error": 3}]}


{"reactant": "CC(=O)P(O)O.SC1=C2SC12", "reactions_kj_mol": [{"product": "CC(=O)P(O)O.S=C1[C@@H]2S[C@H]12", "barrier": 7, "reaction_energy": -115, "error": 3}]}


{"reactant": "NC1CNCCS1", "reactions_kj_mol": [{"product": "N/C=C\\NCCS", "barrier": 243, "reaction_energy": 63, "error": 2}, {"product": "N=CCNCCS", "barrier": 245, "reaction_energy": 70, "error": 2}, {"product": "C=CSC(N)CN", "barrier": 296, "reaction_energy": 65, "error": 2}, {"product": "C=CNCC(N)S", "barrier": 340, "reaction_energy": 59, "error": 9}, {"product": "NSC1CCNC1", "barrier": 413, "reaction_energy": 43, "error": 2}, {"product": "CNCCSC=N", "barrier": 458, "reaction_energy": 60, "error": 2}]}


{"reactant": "C1=CC12N=N2.C=CC=C=CN", "reactions_kj_mol": [{"product": "N/C=C1/C=CC[C@H]2[C@@H]1C21N=N1", "barrier": 37, "reaction_energy": -378, "error": 3, "type": "[4+2] cycloaddition"}, {"product": "C=CC#C[C@H](N)[C@H]1CC12N=N2", "barrier": 79, "reaction_energy": -198, "error": 4, "type": "addition"}]}


{"reactant": "CC(=O)ONC(C(=O)O)c1ccc(N)cc1", "reactions_kj_mol": [{"product": "CC(=O)O.N=C(C(=O)O)c1ccc(N)cc1", "barrier": 257, "reaction_energy": -110, "error": 5, "type": "loss of acetic acid"}]}


{"reactant": "CC(C)NC(CCO)C(=O)O", "reactions_kj_mol": [{"product": "CC(C)NC1CCOC1(O)O", "barrier": 182, "reaction_energy": 17, "error": 3}, {"product": "CC(C)N.O=C(O)/C=C/CO", "barrier": 282, "reaction_energy": 73, "error": 3}, {"product": "CC(C)N1C(CCO)C1(O)O", "barrier": 285, "reaction_energy": 139, "error": 3}, {"product": "C=CC(NC(C)C)C(=O)O.O", "barrier": 299, "reaction_energy": 63, "error": 3, "type": "loss of water"}, {"product": "CC(C)NCCCO.O=C=O", "barrier": 326, "reaction_energy": -9, "error": 3, "type": "loss of carbon dioxide"}, {"product": "CC(C)NC(=C=O)CCO.O", "barrier": 363, "reaction_energy": 181, "error": 3, "type": "loss of water"}]}